[1,3] shift of a group, calculated barrier and reaction energy (gas phase, no zero-point energy; closed-shell steps only; machine-learned potential)

barrier, reaction energy in kcal/mol
C=C1NC1(F)F → FCC1=C(F)N1: 85.9 ± 0.4, 41.3 ± 0.4
COC(=N)C[Si](C)(C)C → C=C(N[Si](C)(C)C)OC: 52.1 ± 0.6, -2.5 ± 0.6
O=C=C1CCOP1 → O=C1OCCC1=P: 72.4 ± 0.5, -1.4 ± 0.5
CC(=N)C1CC1 → CC1=CCCN1: 60.6 ± 2.0, -12.4 ± 0.4
C=C(C)OP(C)OC → COP(C)CC(C)=O: 46.4 ± 0.6, 1.4 ± 0.6
C=CC(C)(OC)POC → COC/C=C(\C)POC: 66.2 ± 0.7, -1.1 ± 0.6